Isomers by computed energy, kcal/mol (gas phase, electronic energies; best shapes found; from a machine-learned potential, ±0.6 kcal/mol)

isomer,energy
CC1=C(C)C(C)(F)CS1,0.0
C=C=C(C)C(C)(F)CS,35.6
C=C=C(C)CC(C)(F)S,36.2

isomer,energy
CNN1CCC(CO)=C1CS,0.0
C/C=C(CO)\C(CS)=N\NC,3.2
C=CC(CO)/C(CS)=N/NC,3.9

isomer,energy
CC1=C[C@H]2C=C[C@@H]1C(=O)C2,0.0
CC#CC1CC=CC(=O)C1,21.1
CC#CC1C=CCC(=O)C1,25.5
C/C=C1/[C@@H]2C=CC(=O)C[C@H]12,27.5
CC#CC1C=CC=C(O)C1,32.5
CC#CC(C)/C=C\C=C=O,47.4
CC#C[C@H]1CC[C@@H]2C(=O)[C@H]12,51.0
C=CC1C(=O)CC=C=C1C,53.0

isomer,energy
N/C=C1\CCOC1,0.0
C/C=C(\C=N)CO,3.2
C=C/C(=C\N)CO,4.2
CC1OC/C1=C/N,17.7

isomer,energy
N#CC1CC=CC(=O)C1,0.0
N#CC1C=CC=C(O)C1,10.7
N#CC1C=C(O)C=CC1,11.7
N#C[C@H]1CC[C@@H]2C(=O)[C@H]12,29.4
C=CCC(C#N)C=C=O,31.4

isomer,energy
CN1CCPC1=C=N,0.0
C=CP/C(C=N)=N/C,6.7
CN1CCP=C1[C]N,10.5
C[NH+]1CCP=C1[C-]=N,38.1